Calculated reactions and barriers (gas phase, no zero-point energy; reactants and products apart; closed-shell steps only; machine-learned potential)

CN(SN)[NH2:1].F[C:2]1=[O+]C[BH-:3]1Cl → CN(SN)[NH2+:1][B-:3]1(Cl)CO[CH:2]1F (addition): broken B3–H4; formed N1–B3, C2–H4; activation energy 15.1 ± 0.8 kcal/mol; energy change -40.2 ± 0.8 kcal/mol

O=COC=[C:2]=C(Br)C(O)=[CH2:1] → O=CO/C=[C:2]1\C(Br)=C(O)[CH2:1]1 (ring closure (ring of 4)): formed C1–C2; activation energy 33.8 ± 0.7 kcal/mol; energy change -10.9 ± 0.7 kcal/mol

C=C(O)[C:1](Br)=C=[CH:2][O:3]C=[O:4] → C=C(O)[C:1](Br)(C#[CH:2])[O:4]C=[O:3] ([3,3] sigmatropic shift): broken C2–O3; formed C1–O4; activation energy 52.8 ± 0.7 kcal/mol; energy change 8.5 ± 0.7 kcal/mol

C=[C:1]([OH:2])[C:3](Br)=C=[CH:4]OC=O → C=[C:1]=[O:2].O=CO[CH2:4]C#[C:3]Br (loss of ketene): broken C1–C3, O2–H5; formed C4–H5; activation energy 58.6 ± 0.7 kcal/mol; energy change 23.9 ± 0.7 kcal/mol

O=COC=C=C(Br)C(=[CH2:1])[OH:2] → O=COC=C=C(Br)C([CH3:1])=[O:2] ([1,3] hydrogen shift): broken O2–H3; formed C1–H3; activation energy 60.3 ± 0.7 kcal/mol; energy change -10.5 ± 0.7 kcal/mol

O=CO[CH:2]=C=C(Br)C(O)=[CH2:1] → O=CO[C:2]#C/C(Br)=C(\O)[CH3:1] ([1,5] hydrogen shift): broken C2–H3; formed C1–H3; activation energy 74.6 ± 0.7 kcal/mol; energy change 4.5 ± 0.7 kcal/mol

CC(=O)[C@@H:1](S)[C@H:2]1C(=[O:4])[CH2:3]1 → CC(=O)/[C:1](S)=[CH:2]\C(=[CH2:3])[OH:4] (rearrangement): broken C1–H5, C2–C3; formed O4–H5; activation energy 43.3 ± 0.6 kcal/mol; energy change -17.8 ± 0.6 kcal/mol

C[C:1](=O)[C@H:2]([C@@H]1CC1=O)[SH:3] → C[CH:1]=O.O=C1CC1[CH:2]=[S:3] (loss of acetaldehyde): broken C1–C2, S3–H4; formed C1–H4; activation energy 79.2 ± 0.6 kcal/mol; energy change 25.8 ± 0.6 kcal/mol

C[C@H](CO)[C@@:1]1(C)[C@H:2](C)[CH2:3][N:4]1C → CC(CO)/[C:1](C)=[N:4]\C.C[CH:2]=[CH2:3] (retro-[2+2] cycloaddition): broken C1–C2, C3–N4; activation energy 70.5 ± 2.2 kcal/mol; energy change 13.3 ± 0.8 kcal/mol

C[C@H](CO)[C@@:1]1(C)[C@H:2](C)[CH2:3][N:4]1C → CC(CO)/[C:1](C)=[N:4]/C.C[CH:2]=[CH2:3] (retro-[2+2] cycloaddition): broken C1–C2, C3–N4; activation energy 71.7 ± 2.1 kcal/mol; energy change 9.1 ± 0.8 kcal/mol

CC(C)[C:2](C)(C#[CH:1])[CH2:3][NH2:4] → CC(C)[C:2](C)=C=[CH2:1].[CH2:3]=[NH:4] (fragmentation): broken C2–C3, N4–H5; formed C1–H5; activation energy 48.3 ± 0.6 kcal/mol; energy change 19.8 ± 0.6 kcal/mol

C[C:2](C#[CH:1])(CN)[CH:3](C)[CH3:4] → C[C:2](=C=[CH2:1])CN.C[CH:3]=[CH2:4] (loss of propene): broken C2–C3, C4–H5; formed C1–H5; activation energy 61.8 ± 0.6 kcal/mol; energy change 22.7 ± 0.6 kcal/mol

CC(C)C(C)(C[NH2:3])[C:2]#[CH:1] → CC(C)C1(C)C[NH:3][C:2]1=[CH2:1] (rearrangement): broken N3–H4; formed C1–H4, C2–N3; activation energy 72.8 ± 0.7 kcal/mol; energy change -10.7 ± 0.6 kcal/mol

C#[C:1][C:2](C)(C(C)C)[CH2:3]N → C#[CH:1].CC(C)/[C:2](C)=[CH:3]\N (loss of acetylene): broken C1–C2, C3–H4; formed C1–H4; activation energy 99.0 ± 0.7 kcal/mol; energy change 22.7 ± 0.6 kcal/mol

C#C[C:1](C)(C(C)C)[CH2:2][NH2:3] → C#C[CH:1](C)C(C)C.[CH2:2]=[NH:3] (fragmentation): broken C1–C2, N3–H4; formed C1–H4; activation energy 99.7 ± 0.7 kcal/mol; energy change 21.8 ± 0.6 kcal/mol

CC(C)C(C)([C:2]#[CH:1])[CH2:3]N → CC(C)[C@]1(C)[C:2](=[CH2:1])[C@@H:3]1N (rearrangement): broken C3–H4; formed C1–H4, C2–C3; activation energy 101.2 ± 0.6 kcal/mol; energy change 2.9 ± 0.6 kcal/mol

CO[S:3](=O)(=O)[O:2][CH2:1][Br:4] → CO[S:3](=O)(=O)[Br:4].[CH2:1]=[O:2] (loss of formaldehyde): broken C1–Br4, O2–S3; formed S3–Br4; activation energy 65.4 ± 0.6 kcal/mol; energy change 24.1 ± 0.6 kcal/mol

O=[S:2](=O)([O:1]CBr)[O:3][CH3:4] → BrC[O:1][CH3:4].O=[S:2](=O)=[O:3] (fragmentation): broken O1–S2, O3–C4; formed O1–C4; activation energy 68.2 ± 0.6 kcal/mol; energy change 23.4 ± 0.6 kcal/mol

CO[S:2](=O)(O[CH2:1]Br)=[O:3] → CO[S:2]1(=O)([OH:3])O[CH:1]1Br (rearrangement): broken C1–H4; formed C1–S2, O3–H4; activation energy 78.2 ± 0.6 kcal/mol; energy change 65.1 ± 0.6 kcal/mol

CO[S:3](=O)([O:2][CH2:1]Br)=[O:4] → Br[CH:1]=[O:2].CO[S:3](=O)[OH:4] (fragmentation): broken C1–H5, O2–S3; formed O4–H5; activation energy 82.7 ± 0.6 kcal/mol; energy change 11.9 ± 0.6 kcal/mol

O=S(=O)(O[CH2:1][Br:3])O[CH3:2] → O=S1(=O)O[CH2:1][CH2:2]O1.[BrH:3] (loss of hydrogen bromide): broken C1–Br3, C2–H4; formed C1–C2, Br3–H4; activation energy 83.3 ± 0.6 kcal/mol; energy change 4.5 ± 0.6 kcal/mol

O=[S:1](OCBr)(O[CH3:3])=[O:2] → O=[S:1]1(OCBr)([OH:2])O[CH2:3]1 (rearrangement): broken C3–H4; formed S1–C3, O2–H4; activation energy 85.3 ± 0.6 kcal/mol; energy change 59.8 ± 0.6 kcal/mol

CC(=O)C(N)[C:1]1([F:2])[CH2:3][CH2:4]1 → CC(=O)C(N)[C:1]([CH2:3][F:2])=[CH2:4] (rearrangement): broken C1–F2, C3–C4; formed F2–C3; activation energy 65.9 ± 0.6 kcal/mol; energy change -5.7 ± 0.6 kcal/mol

CC(=[O:1])[CH:2](N)C1(F)CC1 → C/C([OH:1])=[C:2](\N)C1(F)CC1 ([1,3] hydrogen shift): broken C2–H3; formed O1–H3; activation energy 66.8 ± 0.6 kcal/mol; energy change 9.3 ± 0.6 kcal/mol

CC(=O)C(N)[C:1]1([F:2])C[CH2:3]1 → CC(=O)C(N)[C:1]1=[CH:3]C1.[FH:2] (loss of hydrogen fluoride): broken C1–F2, C3–H4; formed F2–H4; activation energy 74.6 ± 0.6 kcal/mol; energy change 38.2 ± 0.7 kcal/mol

CC(=O)C(N)[C:1]1(F)[CH2:2][CH2:3]1 → CC(=O)[C@H](N)[C@@H:1](F)[CH:3]=[CH2:2] (rearrangement): broken C1–C2, C3–H4; formed C1–H4; activation energy 75.7 ± 0.7 kcal/mol; energy change -5.8 ± 0.6 kcal/mol

CC(CN)[N:2]=[CH2:1].CCS[CH2:3][NH:4]N → CC(CN)[NH:2][CH3:1].CCS/[CH:3]=[N:4]/N (exchange): broken C3–H5, N4–H6; formed C1–H6, N2–H5; activation energy 53.3 ± 2.2 kcal/mol; energy change -7.7 ± 0.8 kcal/mol

CO[S:3](=O)([O:2][CH2:1]c1ccccc1)=[O:4] → CO[S:3](=O)[OH:4].c1ccc([CH:1]=[O:2])cc1 (fragmentation): broken C1–H5, O2–S3; formed O4–H5; activation energy 81.7 ± 0.9 kcal/mol; energy change 14.0 ± 0.9 kcal/mol

CCO[C:1](CON)([SH:2])[Cl:3] → CCO[C:1](CON)=[S:2].[ClH:3] (loss of hydrogen chloride): broken C1–Cl3, S2–H4; formed Cl3–H4; activation energy 28.5 ± 0.6 kcal/mol; energy change 1.8 ± 0.6 kcal/mol

CC[O:1][C:2](Cl)(CON)[SH:3] → CC[OH:1].NOC[C:2](Cl)=[S:3] (loss of ethanol): broken O1–C2, S3–H4; formed O1–H4; activation energy 42.1 ± 0.6 kcal/mol; energy change 17.5 ± 0.6 kcal/mol

CCO[C:1](Cl)([SH:2])[CH2:3]ON → CCO/[C:1](Cl)=[CH:3]/ON.[SH2:2] (loss of hydrogen sulfide): broken C1–S2, C3–H4; formed S2–H4; activation energy 64.3 ± 0.6 kcal/mol; energy change 22.8 ± 0.6 kcal/mol

NOCC(S)(Cl)[O:3][CH2:2][CH3:1] → NOCC(S)(Cl)[OH:3].[CH2:1]=[CH2:2] (loss of ethylene): broken C1–H4, C2–O3; formed O3–H4; activation energy 65.4 ± 0.6 kcal/mol; energy change 18.2 ± 0.6 kcal/mol

C[C@@H]1[C@@H](C)[C@@:2](F)([Cl:3])[CH2:1]1 → C[C@@H]1[C@@H](C)[C:2](F)=[CH:1]1.[ClH:3] (loss of hydrogen chloride): broken C1–H4, C2–Cl3; formed Cl3–H4; activation energy 57.9 ± 0.6 kcal/mol; energy change 25.6 ± 0.6 kcal/mol

C[C@H]1C[C@@:1](Cl)([F:2])[C@@H:3]1C → CC1C[C:1](Cl)=[C:3]1C.[FH:2] (loss of hydrogen fluoride): broken C1–F2, C3–H4; formed F2–H4; activation energy 66.8 ± 0.6 kcal/mol; energy change 16.6 ± 0.6 kcal/mol

C[C@@H]1[C@@H](C)[C@:2](Cl)([F:3])[CH2:1]1 → C[C@@H]1[C@@H](C)[C:2](Cl)=[CH:1]1.[FH:3] (loss of hydrogen fluoride): broken C1–H4, C2–F3; formed F3–H4; activation energy 67.4 ± 0.6 kcal/mol; energy change 19.9 ± 0.6 kcal/mol

C[C@H:1]1C[C@](F)(Cl)[C@@H:2]1[CH3:3] → C[CH2:1]CC(F)(Cl)[CH:2]=[CH2:3] (rearrangement): broken C1–C2, C3–H4; formed C1–H4; activation energy 69.4 ± 2.1 kcal/mol; energy change 2.7 ± 0.6 kcal/mol

Cl[C-:1]1[CH:2]2O[S+:3]12.SC(S)[CH2:5]N=[O:4] → SC(S)/[CH:5]=N/[O:4][C:1]1(Cl)[CH2:2]O[S:3]1 (two become one): broken C2–S3, C5–H6; formed C1–O4, C2–H6; activation energy 31.3 ± 0.8 kcal/mol; energy change -34.6 ± 0.8 kcal/mol